Loss of hydrogen bromide, calculated barrier and reaction energy (gas phase, no zero-point energy; products apart; closed-shell steps only; from a machine-learned potential, ±0.6 kcal/mol)

(barrier, reaction energy; kcal/mol)
C[C@@H]1CCC[C@@](O)(Br)N1 → Br.CC1CCCC(=O)N1: 8.5, 1.9
C/C=C(/C)C(C)(S)Br → Br.C/C=C(/C)C(C)=S: 28.2, 11.3
C/C=C(/C)C(C)(S)Br → Br.C=C/C(C)=C(/C)S: 33.6, 12.7
BrC1CC=NCO1 → Br.C1=COCN=C1: 35.7, 17.4
C[C@@](S)(Br)[C@]1(C)CCN1 → Br.CC(=S)C1(C)CCN1: 37.8, 15.8
C#CC(CC)C(=O)Br → Br.C#CC(=C=O)CC: 42.1, 26.3
CC(Br)CSNSCS → Br.C/C=C/SNSCS: 53.2, 21.1
C[C@@H](Br)[C@H](CN)CBr → Br.C/C=C(/CN)CBr: 53.5, 19.3
CC(Br)CSNSCS → Br.C=CCSNSCS: 56.6, 24.6
C[C@@H](Br)[C@H](CN)CBr → Br.C=C(CN)C(C)Br: 57.4, 19.8
CCC[C@@]1(Br)[C@H](Cl)[C@@H]1F → Br.CC/C=C1/[C@@H](F)[C@H]1Cl: 71.2, 26.7
CCC[C@@]1(Br)[C@H](Cl)[C@@H]1F → Br.CC/C=C1\[C@@H](F)[C@H]1Cl: 71.4, 26.6